Loss of carbon dioxide, calculated (electronic energies, gas phase; closed-shell steps only; machine-learned potential)

barrier in kcal/mol
O=CCC(N=O)C(=O)O → O=C=O.O=CC/C=N/O: 22.6 ± 0.7
O=NC(CF)C(=O)O → O/N=C/CF.O=C=O: 25.8 ± 0.6
O=NC(CB(O)O)C(=O)O → O/N=C\CB(O)O.O=C=O: 29.9 ± 0.7
O=NC(Cc1ccccc1)C(=O)O → O=C=O.[O-]/[NH+]=C/Cc1ccccc1: 32.6 ± 0.9
O=C(O)CBCc1cccs1 → CBCc1cccs1.O=C=O: 72.6 ± 0.8
O=C(O)CBCC1CO1 → CBCC1CO1.O=C=O: 72.7 ± 0.6
O=C(O)CBCCc1ccccc1 → CBCCc1ccccc1.O=C=O: 72.8 ± 0.9
COC(CC(=O)O)N=O → COC(C)N=O.O=C=O: 76.9 ± 0.6
BCCC(=O)O → BCC.O=C=O: 77.6 ± 0.4
CC(CC(=O)O)N=O → CC(C)N=O.O=C=O: 77.8 ± 0.6
O=N[C@@H](CC(=O)O)[C@H]1CO1 → C[C@H](N=O)[C@H]1CO1.O=C=O: 79.9 ± 0.7
NC(CC(=O)O)N=O → CC(N)N=O.O=C=O: 84.3 ± 0.6